Calculated reactions, lowest barriers found (electronic energies, gas phase)

{
  "reactant": "O=C1SC=C2C=CC12",
  "reactions_kcal_mol": [
    {
      "product": "O=C1C=CC=C=CS1",
      "barrier": 40,
      "reaction_energy": 3,
      "error": 1,
      "type": "ring opening"
    },
    {
      "product": "O=C1[C@H]2C(C=S)=C[C@@H]12",
      "barrier": 43,
      "reaction_energy": 32,
      "error": 1,
      "type": "[1,5] shift of a group"
    },
    {
      "product": "O=C=C1C=C/C1=C/S",
      "barrier": 55,
      "reaction_energy": 17,
      "error": 1
    },
    {
      "product": "O=C=C1C=CC1C=S",
      "barrier": 55,
      "reaction_energy": 17,
      "error": 1
    },
    {
      "product": "O=CC1=C(C=S)C=C1",
      "barrier": 65,
      "reaction_energy": 36,
      "error": 2
    }
  ]
}